Calculated reactions, lowest barriers found (electronic energies, gas phase; reactants and products apart)

From BNC(N)OC.CC(=S)C1N=N1
  CO[C@@H](N)NBN1N[C@H]1C(C)=S   barrier 1.78 ± 0.04 eV   ΔE -1.41 ± 0.04 eV  (addition)

---

From CO[SiH2]/C=C(/C)OC=O
  C=O.CO/[SiH]=C\C(C)=O   barrier 2.05 ± 0.03 eV   ΔE 1.69 ± 0.03 eV  (loss of formaldehyde)
  C=C=C[SiH2]OC.O=CO   barrier 2.51 ± 0.03 eV   ΔE 1.13 ± 0.03 eV  (loss of formic acid)
  C/C=C/[SiH2]OC.O=C=O   barrier 3.23 ± 0.03 eV   ΔE -0.74 ± 0.03 eV  (loss of carbon dioxide)

---

From N[Si]1(CS)CN1
  N[Si]1(C[S-])C[NH2+]1   barrier 0.62 ± 0.02 eV   ΔE 0.57 ± 0.02 eV  ([1,4] hydrogen shift)
  CN[Si](=N)CS   barrier 2.79 ± 0.02 eV   ΔE 0.04 ± 0.02 eV
  CN/[Si](N)=C\S   barrier 2.83 ± 0.02 eV   ΔE 0.13 ± 0.02 eV
  N=C[SiH](N)CS   barrier 3.24 ± 0.02 eV   ΔE 0.01 ± 0.02 eV

---

From CCC1(C)CPC(=C=O)O1
  C/C=C(\C)CPC(=O)C=O   barrier 2.00 ± 0.03 eV   ΔE -0.04 ± 0.03 eV
  C=C(CC)CPC(=O)C=O   barrier 2.02 ± 0.03 eV   ΔE -0.01 ± 0.03 eV
  C/C=C(/C)CPC(=O)C=O   barrier 2.04 ± 0.03 eV   ΔE -0.09 ± 0.03 eV
  CCC1(C)CP=CO1.[C-]#[O+]   barrier 2.14 ± 0.03 eV   ΔE -0.57 ± 0.03 eV  (loss of carbon monoxide)
  CCC1(C)CP=C(C=O)O1   barrier 2.17 ± 0.03 eV   ΔE -0.68 ± 0.03 eV  ([1,3] hydrogen shift)
  C/C=C(/C)CPC(O)=C=O   barrier 2.42 ± 0.03 eV   ΔE 0.46 ± 0.03 eV
  CCC(C)(O)CP=C=C=O   barrier 2.61 ± 0.03 eV   ΔE 0.32 ± 0.03 eV
  C[C@@]12CC[C@@](C=O)(O1)PC2   barrier 2.89 ± 0.03 eV   ΔE -0.95 ± 0.03 eV

---

From C=C=CSC#CO
  C#CCC(O)=C=S   barrier 0.88 ± 0.02 eV   ΔE -0.71 ± 0.02 eV  ([3,3] sigmatropic shift)
  C=CC1SC1=C=O   barrier 2.03 ± 0.02 eV   ΔE -1.50 ± 0.02 eV

---

From O=C(O)c1noc(CO)n1
  O=C([O-])c1noc(CO)[nH+]1   barrier 1.48 ± 0.03 eV   ΔE 1.35 ± 0.03 eV  ([1,4] hydrogen shift)
  O=C=O.OCc1ncno1   barrier 3.18 ± 0.03 eV   ΔE -0.44 ± 0.03 eV  (loss of carbon dioxide)
  O=Nc1nc(CO)oc1O   barrier 3.27 ± 0.03 eV   ΔE 1.97 ± 0.03 eV  ([1,5] shift of a group)
  O=C(O)C1=NO/C(=C\O)N1   barrier 3.77 ± 0.03 eV   ΔE 1.05 ± 0.03 eV  ([1,3] hydrogen shift)